Loss of methanol: 12 computed examples (gas phase, no zero-point energy; products apart, ions in contact; closed-shell steps only; from a machine-learned potential)

reaction energy in kcal/mol
CON(N)OC(C#N)SN → CO.N#CC(ON=N)SN: -21.4 ± 0.8
CO/C([O-])=N\COC(C)=O → CC(=O)O/C=N\[C-]=O.CO: 37.6 ± 0.7
COC(N)CC(C)=C=O → CC(=C=O)CC=N.CO: 18.1 ± 0.6
COC(=O)PCO → CO.O=C=PCO: 29.0 ± 0.5
CC/C=C/N(C)OC → C=N/C=C/CC.CO: -17.8 ± 0.6
COC1C=CCC1(C)C → CC1(C)C=CC=C1.CO: 13.4 ± 0.4
COC(C)(C)OC(N)N → C=C(C)OC(N)N.CO: 19.4 ± 0.6
CONC(Cl)OC → CO.COC(=N)Cl: -29.6 ± 0.5
COCCOC(C)=O → C=COC(C)=O.CO: 16.0 ± 0.3
CO[C@H](CN)[C@H](C)F → CC(F)/C=C\N.CO: 11.7 ± 0.6
CO[C@H](CN)[C@H](C)F → C/C(F)=C/CN.CO: 16.3 ± 0.6
COC(=O)CCOC(C)=O → CC(=O)OCC=C=O.CO: 41.1 ± 0.4